[1,2] hydrogen shift: 6 computed examples (gas phase, electronic energies; closed-shell steps only; ±2 kJ/mol)

barrier, reaction energy in kJ/mol
CC1=C[C@@](C)([C@H](C)F)ON1 | CC1=C[C@@](C)([C@H](C)F)[OH+][N-]1 | 228 | 167
B[C@@H]1[C@@H](C#CC)N1C | [BH2-]=C1C(C#CC)[NH+]1C | 222 | 89
CC1C=CN1CO | CC1=[N+](CO)[CH-]C1 | 236 | 135
C1=C[C@@H]2COC[C@@H]2S1 | [C]1C[C@@H]2COC[C@@H]2S1 | 266 | 176
C=C(/C=N\S)CBr | C=C(/C=[NH+]\[S-])CBr | 198 | 5
COC1(C2=CNO2)C=C1 | COC1(C2[C]NO2)C=C1 | 250 | 119